[1,5] shift of a group, calculated barrier and reaction energy (gas phase, no zero-point energy; closed-shell steps only; machine-learned potential)

(barrier, reaction energy; kcal/mol)
C=NCc1cccs1>>C=NC1C=CC(=C)S1  94 ± 1  15 ± 1
C=C(C)/C=C1\NO1>>CC1=CC(=O)NC1  12 ± 2  -91 ± 1
COC(C)/C(C)=C1\CO1>>CC1=C([O-])C[O+](C)C1C  30 ± 1  19 ± 1
BrC/N=C\c1cccs1>>C=N/C=C1/SC=CC1Br  31 ± 1  16 ± 1
C#C/C=N\COC(C)=O>>C=NC=C=COC(C)=O  61 ± 1  5 ± 1
CC1=C(C(=S)Br)C(C)(Cl)O1>>CC(=O)C1=C(Br)SC1(C)Cl  23 ± 1  -10 ± 1